Calculated reactions, lowest barriers found (electronic energies, gas phase; products apart; ±3 kJ/mol)

# C/C=N/C(F)(C#N)C(C)=O
  C[C@H]1N=C(F)[C@](C)(C#N)O1   ΔE = -36 kJ/mol; barrier 211 kJ/mol
  C/C(O)=C(\F)C#N.CC#N   ΔE = 28 kJ/mol; barrier 220 kJ/mol
  C=C1O[C@H](C)N[C@@]1(F)C#N   ΔE = 12 kJ/mol; barrier 225 kJ/mol
  C=C1O[C@H](C)N[C@]1(F)C#N   ΔE = 7 kJ/mol; barrier 226 kJ/mol
  C=C=O.CC/N=C(/F)C#N   ΔE = 102 kJ/mol; barrier 277 kJ/mol
  C=C=O.CC/N=C(\F)C#N   ΔE = 103 kJ/mol; barrier 278 kJ/mol
  C/C=N/C(F)=C=N.C=C=O   ΔE = 222 kJ/mol; barrier 298 kJ/mol
  C=C(O)C(F)(C#N)/N=C/C   ΔE = 46 kJ/mol; barrier 307 kJ/mol